[R]C(N)(O)CC1CC1 (loss of water): calculated barriers against R (electronic energies, gas phase; products apart; closed-shell steps only; lowest routes found; machine-learned potential, ±0.6 kcal/mol)

R = aminomethyl: NCC(N)(O)CC1CC1 → N=C(CN)CC1CC1.O

barrier relative to R = H, reaction energy (kcal/mol)
- aminomethyl  -5  +15
- oxiranyl  -5  +12
- phenoxy  -1  +10
- H  0  +13
- hydroxymethyl  +1  +12
(R = H: 55 kcal/mol)